Easiest reactions found, calculated (gas phase, no zero-point energy; reactants and products apart)

From CCC1=CC=C(C)C1(C)O

| product | barrier (kcal/mol) | reaction energy (kcal/mol) |
|---|---|---|
| CCC1=C(O)C(C)(C)C=C1 | 45.8 ± 0.4 | -0.6 ± 0.4 |
| CCC1(O)C=CC(C)=C1C | 48.8 ± 0.4 | 1.0 ± 0.4 |
| CC[C@@]12C=C[C@@H](C)[C@]1(C)O2 | 66.3 ± 0.5 | 12.3 ± 0.4 |
| C=C1C(C)=CC=C1CC.O | 69.6 ± 0.4 | 9.5 ± 0.4 |
| C=C1C=C[C@@H](CC)[C@]1(C)O | 76.5 ± 0.5 | 2.8 ± 0.4 |

* * *

From C=CCCC#N.C=CO

| product | barrier (kcal/mol) | reaction energy (kcal/mol) |
|---|---|---|
| C=CCCC(=N)CC=O | 23.3 ± 0.6 | -12.6 ± 0.6 |
| CC(CC=O)CCC#N | 27.6 ± 0.6 | -33.9 ± 0.6 |
| N#CCCCCCC=O | 28.1 ± 0.6 | -33.0 ± 0.6 |
| C=CCC/C=N/CC=O | 46.1 ± 0.6 | -5.5 ± 0.6 |
| C=COCCCCC#N | 54.8 ± 0.6 | -16.3 ± 0.6 |
| C=CCC[C]NCC=O | 55.5 ± 0.6 | 29.2 ± 0.6 |

* * *

From C=CC(=C)OC.COCC#N

| product | barrier (kcal/mol) | reaction energy (kcal/mol) |
|---|---|---|
| COCC1=NCC=C(OC)C1 | 28.2 ± 0.8 | -25.4 ± 0.8 |
| C=C(OC)C(C)N=C=COC | 43.8 ± 0.8 | 9.3 ± 0.8 |
| CO/C(C)=C/CCOCC#N | 56.9 ± 2.1 | -22.6 ± 0.8 |
| C=CC(=O)C/C(COC)=N\C | 69.3 ± 2.1 | -20.4 ± 0.8 |

* * *

From C=[N+](C)[O-].CS(=O)(=O)CC#N

| product | barrier (kcal/mol) | reaction energy (kcal/mol) |
|---|---|---|
| CON(C)COS(=O)CC#N | 46.4 ± 0.8 | -1.2 ± 0.8 |
| CON(C)CS(=O)(=O)CC#N | 65.5 ± 0.8 | -8.8 ± 0.8 |
| C=NO/C(CS(C)(=O)=O)=N\C | 66.6 ± 0.8 | -12.7 ± 0.8 |
| C=NC.CS(=O)(=O)OCC#N | 67.9 ± 0.8 | -32.3 ± 0.8 |